Addition, calculated (gas phase, electronic energies; relative to separate molecules; closed-shell steps only)

barrier, reaction energy in kJ/mol
CCO.O=C1C=C(S)C(=O)O1 | O=C1OC(=O)[C@@H](CCO)[C@@H]1S | 351 ± 3 | -71 ± 3
Cl.O=C1C=C(C2CC2)C(=O)O1 | O=C1OC(O)(Cl)C=C1C1CC1 | 106 ± 3 | 10 ± 3
Br.C#CCC1=CC(=O)OC1=O | C#CC[C@@H]1C(=O)OC(=O)[C@H]1Br | 203 ± 3 | -52 ± 3
O=C1C=C(CF)C(=O)O1.O=CO | O=CO[C@@H]1C(=O)OC(=O)[C@H]1CF | 151 ± 4 | -38 ± 4
C1=CCC=C1.O=C(O)CC1=CC(=O)OC1=O | O=C(O)CC1=C(C2C=CCC2)C(=O)OC1=O | 147 ± 3 | -102 ± 3
C=C(C)/N=C\C.CC(=O)[SiH3] | C/C=N\C(C)=C\C(C)(O)[SiH3] | 243 ± 3 | -53 ± 3
CN.CP(C)C1=CC(=O)OC1=O | CNC1(P(C)C)C=C(O)OC1=O | 281 ± 4 | 19 ± 4
O=C1C=C(C(F)(F)F)C(=O)O1.c1c[nH]cn1 | O=C1OC(=O)[C@@H](C(F)(F)F)[C@@H]1[C@@H]1C=NC=N1 | 198 ± 5 | -46 ± 5
C=C1CN(O)C1.COP(O)CS | COP(O)CSC1(C)CN(O)C1 | 183 ± 4 | -120 ± 4
NO.O=C1C=C(C(F)(F)F)C(=O)O1 | O=C1OC([O-])=C(C(F)(F)F)C1[NH2+]O | 39 ± 4 | 24 ± 4
CS.O=C1C=C(B(O)O)C(=O)O1 | CSC1(B(O)O)CC(=O)OC1=O | 179 ± 9 | -75 ± 4
Br.CC1=CC(=O)OC1=O | CC1(Br)CC(=O)OC1=O | 174 ± 3 | -55 ± 3
C1=CCC=C1.CSC1=CC(=O)OC1=O | CSC1=CC(O)(C2C=CC=C2)OC1=O | 139 ± 4 | -29 ± 4
C1=NP1.SC1=CSCN1 | SC1(P2C=N2)CSCN1 | 139 ± 3 | -106 ± 3
C=C/N=N\S.CS/C=C(\C)Br | C/[S+]=C/C(C)(Br)C/C=N/[N-]S | 132 ± 9 | 50 ± 9
C=[N+]=[N-].O=C1C=C(F)C(=O)O1 | C#[N+][N-][C@@H]1C(=O)OC(=O)[C@H]1F | 185 ± 3 | 41 ± 3
COC1=CC(=O)OC1=O.Cl | COC1=CC(O)(Cl)OC1=O | 126 ± 3 | 24 ± 3
C=C(CC)PC.CCCOC=O | CCCOC(O)C/C(CC)=P/C | 150 ± 4 | -10 ± 4
Cl.O=C1C=C(C2CO2)C(=O)O1 | O=C1O[C@@](O)(Cl)C=C1[C@H]1CO1 | 113 ± 3 | 5 ± 3
CN.O=C1C=CC(=O)O1 | CNC1(O)C=CC(=O)O1 | 122 ± 3 | -32 ± 3
BC.CSC1=CC(=O)OC1=O | CBOC1=C(SC)CC(=O)O1 | 208 ± 4 | -169 ± 3
F.O=C1C=C(O)C(=O)O1 | O=C1CC(O)(F)C(=O)O1 | 193 ± 3 | -35 ± 3
O=C1C=C(Cl)C(=O)O1.[SiH4] | O=C1CC([SiH3])(Cl)C(=O)O1 | 219 ± 3 | -117 ± 3
Cl.O=C1C=C(C2CC2)C(=O)O1 | O=C1OC(=O)[C@@H](C2CC2)[C@@H]1Cl | 225 ± 3 | -30 ± 3
C1=CCC=C1.CP(C)C1=CC(=O)OC1=O | CP(C)[C@@H]1C(=O)OC(=O)[C@H]1C1C=CC=C1 | 109 ± 4 | -100 ± 4